Calculated reactions, lowest barriers found (gas phase, electronic energies; products apart; closed-shell steps only; machine-learned potential)

reaction, barrier, reaction energy (kJ/mol)
C=C(F)/C(O)=N\C(O)SC>>C=C(F)C(=O)NC(O)SC  139 ± 3  -68 ± 3
C=C(F)/C(O)=N\C(O)SC>>C=C(F)/C(O)=N\C=O.CS  198 ± 3  34 ± 3
C=C(F)/C(O)=N\C(O)SC>>CSC/C(F)=C(O)/N=C\O  209 ± 3  -6 ± 3
C=C(F)/C(O)=N\C(O)SC>>CS/C=N\C(O)=C(\F)CO  226 ± 3  33 ± 3
C=C(F)/C(O)=N\C(O)SC>>CS[C@H]1N=C(O)[C@](C)(F)O1  239 ± 3  -95 ± 3
N/C=N/CC(N)N>>N.N=CC/N=C/N  244 ± 2  64 ± 2
N/C=N/CC(N)N>>C=NCN.N=CN  265 ± 2  103 ± 2
CC1=CCC(NO)C1>>C[C@]12CC[C@H](C1)NO2  238 ± 3  -23 ± 2
CC1=CCC(NO)C1>>C[C@H]1C[C@H]2C[C@@H]1ON2  250 ± 3  -8 ± 2
CC1=CCC(NO)C1>>CC1=CCC(=N)C1.O  259 ± 2  -118 ± 2
CC1=CCC(NO)C1>>C/C(=C/CC=N)CO  334 ± 9  -69 ± 2
CC1=CCC(NO)C1>>CC(C)=CC/C=N\O  462 ± 3  20 ± 2
C=C(O)C(=C=C=C=O)CC=N>>C=C(O)C1=C(C#C[O-])[NH+]=CC1  15 ± 3  -46 ± 3
C=C(O)C(=C=C=C=O)CC=N>>C=C=O.N=CCC=C=C=C=O  265 ± 3  82 ± 3